Lowest calculated barriers found (gas phase, electronic energies; products apart; closed-shell steps only)

reaction, barrier, reaction energy (kcal/mol)
CSC[C@@H](C)[C@H](C)O>>C=CC(C)CSC.O  71 ± 1  16 ± 1
CSC[C@@H](C)[C@H](C)O>>C=C(C)C(C)O.CS  73 ± 1  22 ± 1
CSC[C@@H](C)[C@H](C)O>>C=S.CC(C)C(C)O  76 ± 2  27 ± 1
CSC[C@@H](C)[C@H](C)O>>CO[C@@H](C)[C@H](C)CS  82 ± 1  11 ± 1
CSC[C@@H](C)[C@H](C)O>>CC=O.CCCSC  93 ± 1  15 ± 1
N=C(O)/C(Cl)=C/C(=C=O)NO>>NC(=O)/C(Cl)=C/C(=C=O)NO  34 ± 1  -12 ± 1
N=C(O)/C(Cl)=C/C(=C=O)NO>>N=C(/C=C(\Cl)C(=N)O)C(=O)O  39 ± 1  -57 ± 1
N=C(O)/C(Cl)=C/C(=C=O)NO>>N=C(O)/C(Cl)=C/C1NOC1=O  71 ± 1  -14 ± 1
N=C(O)/C(Cl)=C/C(=C=O)NO>>N=C(O)C(Cl)C=C=C=O.N=O  72 ± 1  47 ± 1